Easiest reactions found, calculated (gas phase, electronic energies; products apart; closed-shell steps only; from a machine-learned potential)

From Cc1c(Br)oc(PO)c1F
- Cc1c(F)coc1Br.O=P: Ea = 247 ± 3 kJ/mol; energy change +123 ± 3 kJ/mol
- C/C(C(=O)Br)=C(F)/C=P\O: Ea = 250 ± 3 kJ/mol; energy change -42 ± 3 kJ/mol
- CC1=C(Br)O/C(=[PH+]/[O-])C1F: Ea = 271 ± 3 kJ/mol; energy change +106 ± 3 kJ/mol  ([1,4] hydrogen shift)
- CC1=C(Br)O/C(=P\O)C1F: Ea = 275 ± 3 kJ/mol; energy change +26 ± 3 kJ/mol  ([1,3] hydrogen shift)

* * *

From C[C@@]12C[C@@]1(C)C2C=O
- C=C(C)/C(C)=C\C=O: Ea = 154 ± 2 kJ/mol; energy change -111 ± 1 kJ/mol
- CC1=CC1(C)/C=C\O: Ea = 207 ± 2 kJ/mol; energy change +56 ± 1 kJ/mol

* * *

From O=C(F)N1CC1F
- FC1=NCC(F)O1: Ea = 201 ± 2 kJ/mol; energy change -53 ± 2 kJ/mol  ([1,3] shift of a group)
- FC1=NC(F)CO1: Ea = 201 ± 2 kJ/mol; energy change -43 ± 2 kJ/mol  ([1,3] shift of a group)
- O=C=NCC(F)F: Ea = 226 ± 2 kJ/mol; energy change -90 ± 2 kJ/mol
- O/C(F)=N\C=C\F: Ea = 231 ± 2 kJ/mol; energy change +15 ± 2 kJ/mol
- O=C=NC(F)CF: Ea = 252 ± 2 kJ/mol; energy change -67 ± 2 kJ/mol
- C/C(F)=N/C(=O)F: Ea = 258 ± 9 kJ/mol; energy change -104 ± 2 kJ/mol
- C1=NC1.O=C(F)F: Ea = 280 ± 2 kJ/mol; energy change +129 ± 2 kJ/mol
- O[C@@]1(F)[C@H]2[C@@H](F)N21: Ea = 297 ± 2 kJ/mol; energy change +139 ± 2 kJ/mol

* * *

From CC(C)(O)C(=S)OCO
- C=O.CC(C)(O)C(=O)S: Ea = 103 ± 3 kJ/mol; energy change +63 ± 3 kJ/mol  (loss of formaldehyde)
- C=O.CC(C)(O)C(O)=S: Ea = 173 ± 3 kJ/mol; energy change +80 ± 3 kJ/mol  (loss of formaldehyde)
- CC1(C)OC1(S)OCO: Ea = 238 ± 3 kJ/mol; energy change +106 ± 3 kJ/mol
- CC(C)=C(OCO)SO: Ea = 335 ± 3 kJ/mol; energy change +108 ± 3 kJ/mol  ([1,3] shift of a group)

* * *

From C=C=C(C)[SiH2]CC=C
- C=C1[SiH2]CC(C)C1=C: Ea = 193 ± 2 kJ/mol; energy change -105 ± 2 kJ/mol

* * *

From CCCC(=S)SNN
- CCCC(=S)S.N=N: Ea = 110 ± 2 kJ/mol; energy change +72 ± 2 kJ/mol
- C=C.C=C(S)SNN: Ea = 243 ± 2 kJ/mol; energy change +166 ± 2 kJ/mol  (loss of ethylene)
- CC/C=C(\S)SNN: Ea = 262 ± 2 kJ/mol; energy change +41 ± 2 kJ/mol  ([1,3] hydrogen shift)
- CCCC1SNNS1: Ea = 290 ± 9 kJ/mol; energy change +42 ± 3 kJ/mol